Isomers, calculated energies in kcal/mol (gas phase, electronic energies; best shapes found; ±0.6 kcal/mol)

isomer,energy
COC1CB(C)COC1=O,0.0
COC1=C(O)OCB(C)C1,21.0
COC1=C[BH-](C)C[O+]=C1O,39.8
COC(=C=O)CB(C)CO,42.8
C[OH+]C1=C(O)OC[B-](C)=C1,84.7

---

isomer,energy
S/C=C1/NCC(Br)=C1S,0.0
C=C(Br)C(S)C(=N)C=S,14.2
C/C(Br)=C(/S)C1=NC1S,27.6
C=C(Br)/C(S)=C1\NC1S,39.5

---

isomer,energy
C=NC1=C(C)C(C)SC1,0.0
C[C@H]1S[C@]1(C)C1=NCC1,14.7
C=NC(=C)[C@@]1(C)S[C@@H]1C,15.3
C=NC(=C)/C(C)=C(/C)S,18.5
C=NC(=C)C(C)(C)C=S,20.2
C=NC(=C)C(=C)C(C)S,20.7
C=CC(C)(S)C(=C)N=C,23.8

---

isomer,energy
C[C@@]1(N)O[C@@H](F)C[C@]1(O)Cl,0.0
CC(=N)[C@@](O)(Cl)C[C@@H](O)F,5.6
C[C@@](N)(F)[C@@](O)(Cl)CC=O,6.2
C=C(N)[C@@](O)(Cl)C[C@@H](O)F,14.6